Computed barriers for different R in [R]C(O)(CBr)OC (loss of bromomethane) (gas phase, no zero-point energy; products apart; closed-shell steps only; lowest routes found; ±0.7 kcal/mol)

R = cyclopropyl: COC(O)(CBr)C1CC1 → CBr.COC(=O)C1CC1

barrier, reaction energy (kcal/mol)
R = cyclopropyl, 72.9, -5.3
R = cyclobutyl, 74.3, -2.7
R = H, 78.7, 0.0
R = trifluoromethyl, 82.3, 3.1
R = phenyl, 83.1, -5.1